Calculated reactions, lowest barriers found (gas phase, electronic energies; reactants and products apart; machine-learned potential)

C=C(Br)C(=O)S.CN1NC=C1P

| product | barrier (kJ/mol) | reaction energy (kJ/mol) | kind |
|---|---|---|---|
| CN1N[C@@H]2OC(S)=C(Br)C[C@@]21P | 65 ± 4 | -103 ± 4 | [4+2] cycloaddition |

CC1=NCC=N1.NCC(O)CCl

| product | barrier (kJ/mol) | reaction energy (kJ/mol) | kind |
|---|---|---|---|
| CC1=NC[C@@H](O[C@@H](CN)CCl)N1 | 179 ± 4 | -52 ± 4 | addition |
| CC1=N[C@@H]([C@](O)(CN)CCl)CN1 | 269 ± 4 | -93 ± 4 | addition |
| CC1=N[C@@H]([C@@H](N)[C@@H](O)CCl)CN1 | 280 ± 4 | -83 ± 4 | addition |

COC[SiH]([SiH3])OO

| product | barrier (kJ/mol) | reaction energy (kJ/mol) | kind |
|---|---|---|---|
| COC[SiH](O)O[SiH3] | 97 ± 2 | -577 ± 2 |  |
| COC[Si](O)(O)[SiH3] | 125 ± 2 | -459 ± 2 |  |

C=C[C@@]1(O)NN[C@@H]1C

| product | barrier (kJ/mol) | reaction energy (kJ/mol) | kind |
|---|---|---|---|
| C=CC(=O)C(C)NN | 153 ± 2 | -62 ± 2 |  |
| CC1NNCC=C1O | 205 ± 9 | -74 ± 2 | [1,3] shift of a group |
| C=CC(=N)O.CC=N | 221 ± 9 | -99 ± 2 | retro-[2+2] cycloaddition |